Calculated reaction path (gas phase, no zero-point energy; ±0.6 kcal/mol)

C=CC(C)(N)CCC=N → C=C[C@@]1(C)CC[C@@H](N)N1

Reactant (Å):
C 0.251 1.502 2.606
C 0.259 0.310 2.016
C 0.465 0.046 0.539
C 1.682 -0.867 0.389
N 0.708 1.238 -0.263
C -0.811 -0.640 0.026
C -0.816 -1.087 -1.441
C -0.855 0.053 -2.426
N -1.908 0.628 -2.852
H 0.398 2.417 2.049
H 0.097 1.594 3.671
H 0.106 -0.578 2.625
H 2.562 -0.384 0.814
H 1.880 -1.072 -0.660
H 1.528 -1.810 0.915
H 1.519 1.735 0.084
H -0.078 1.876 -0.207
H -1.653 0.039 0.189
H -0.995 -1.515 0.655
H -1.712 -1.693 -1.599
H 0.043 -1.726 -1.644
H 0.097 0.430 -2.788
H -2.736 0.191 -2.438

Transition state (Å), 42.7 kcal/mol above it:
C -0.023 1.753 2.181
C 0.196 0.466 1.917
C 0.368 -0.151 0.560
C 1.692 -0.910 0.505
N 0.336 0.863 -0.516
C -0.815 -1.054 0.170
C -0.742 -1.127 -1.355
C -0.340 0.290 -1.785
N -1.350 1.291 -1.860
H -0.103 2.498 1.402
H -0.141 2.091 3.200
H 0.261 -0.241 2.737
H 2.527 -0.235 0.690
H 1.834 -1.384 -0.465
H 1.707 -1.684 1.272
H 1.224 1.328 -0.673
H -0.603 1.536 -0.574
H -1.742 -0.573 0.475
H -0.746 -2.025 0.660
H -1.696 -1.394 -1.802
H 0.000 -1.861 -1.674
H 0.413 0.272 -2.588
H -2.229 0.937 -2.217

Product (Å), at -10.7 kcal/mol:
C 0.248 1.640 2.398
C 0.480 0.380 2.036
C 0.420 -0.147 0.631
C 1.720 -0.901 0.324
N 0.134 0.910 -0.333
C -0.798 -1.059 0.411
C -1.046 -0.980 -1.102
C -0.317 0.302 -1.574
N -1.083 1.290 -2.310
H -0.024 2.385 1.665
H 0.310 1.941 3.433
H 0.742 -0.356 2.790
H 2.569 -0.217 0.357
H 1.685 -1.358 -0.665
H 1.893 -1.691 1.056
H 0.912 1.540 -0.478
H -1.876 1.580 -1.749
H -1.643 -0.646 0.960
H -0.621 -2.073 0.768
H -2.107 -0.917 -1.334
H -0.650 -1.853 -1.620
H 0.515 0.019 -2.231
H -1.434 0.900 -3.175

Changing bonds at start, saddle and product (Å; atoms numbered as listed): N5–H17 1.01, 1.16, 2.55; N5–C8 2.92, 1.55, 1.45; N9–H17 3.45, 1.51, 1.01